Computed reactions, easiest found (gas phase, electronic energies; reactants and products apart; closed-shell steps only)

Start: CC(CO)NC#N
* C=CCO.N=C=N, ΔE = 26.9 ± 0.5 kcal/mol, barrier 57.5 ± 0.5 kcal/mol
* C/C=C\O.N=C=N, ΔE = 21.2 ± 0.5 kcal/mol, barrier 57.6 ± 0.5 kcal/mol
* CC(CO)N=C=N, ΔE = 4.8 ± 0.5 kcal/mol, barrier 61.4 ± 0.5 kcal/mol
* CC1COC(=N)N1, ΔE = -13.1 ± 0.5 kcal/mol, barrier 61.5 ± 0.5 kcal/mol
* C=CCO.N#CN, ΔE = 23.4 ± 0.5 kcal/mol, barrier 72.0 ± 0.5 kcal/mol
* C=C(C)NC#N.O, ΔE = 9.6 ± 0.5 kcal/mol, barrier 76.1 ± 0.5 kcal/mol  (loss of water)

Start: CC[C@@]1(O)N[C@@H](Cl)[C@H]1F
* CC[C@@]1(O)N=C[C@H]1F.Cl, ΔE = 19.9 ± 0.6 kcal/mol, barrier 32.5 ± 0.6 kcal/mol  (loss of hydrogen chloride)
* CCC(=O)[C@H](F)[C@@H](N)Cl, ΔE = -17.1 ± 0.6 kcal/mol, barrier 42.7 ± 0.7 kcal/mol
* CCC1=N[C@@H](Cl)[C@H]1F.O, ΔE = 17.8 ± 0.6 kcal/mol, barrier 63.1 ± 0.6 kcal/mol  (loss of water)
* CCC(=O)NC(Cl)CF, ΔE = -25.1 ± 0.6 kcal/mol, barrier 83.9 ± 0.6 kcal/mol

Start: C#CC#CCN.C=NC(C)SC
* CS/C(C)=N\C/C=C/C#CCN, ΔE = -43.3 ± 0.8 kcal/mol, barrier 31.8 ± 0.8 kcal/mol  (addition)

Start: C=NC(=O)[Si](C)(C)N
* C=N[Si](C)(C)N.[C-]#[O+], ΔE = -9.0 ± 0.6 kcal/mol, barrier 33.3 ± 0.6 kcal/mol  (loss of carbon monoxide)
* C=[Si](C)N.CN=C=O, ΔE = 32.0 ± 0.6 kcal/mol, barrier 51.7 ± 0.6 kcal/mol
* C=NC1(O)N[Si]1(C)C, ΔE = 34.6 ± 0.6 kcal/mol, barrier 60.4 ± 0.6 kcal/mol
* C=NC(C)=O.C[Si-]=[NH2+], ΔE = 41.8 ± 0.6 kcal/mol, barrier 60.9 ± 0.6 kcal/mol

Start: C=C=C1CC1=N.S/C=N/C=C\Cl
* C=C1[C@@H](Cl)C=N[C@H](S)[C@@]12CC2=N, ΔE = -60.5 ± 0.8 kcal/mol, barrier 22.5 ± 0.8 kcal/mol  ([4+2] cycloaddition)
* C#C[C@@]1([C@H](S)N/C=C\Cl)CC1=N, ΔE = -27.0 ± 0.8 kcal/mol, barrier 31.3 ± 0.8 kcal/mol  (addition)
* C=C=C1C=C1NC(Cl)C/N=C/S, ΔE = -11.0 ± 0.8 kcal/mol, barrier 52.0 ± 0.9 kcal/mol  (addition)

Start: COC/C(C)=C/C(N)O
* COC/C(C)=C/C=O.N, ΔE = 6.7 ± 0.6 kcal/mol, barrier 41.5 ± 0.6 kcal/mol  (loss of ammonia)
* COC/C(C)=C/C=N.O, ΔE = 8.3 ± 0.6 kcal/mol, barrier 50.0 ± 0.6 kcal/mol  (loss of water)
* C=C(C)CC(N)O.C=O, ΔE = 6.7 ± 0.6 kcal/mol, barrier 50.7 ± 0.6 kcal/mol  (loss of formaldehyde)

Start: Cc1ccc(/C=C\N)cc1
* CC1=CC/C(=C\C=N)C=C1, ΔE = 27.3 ± 0.7 kcal/mol, barrier 43.7 ± 0.7 kcal/mol  ([1,5] hydrogen shift)
* CC1=C[C@@H]2[C@@H](C=N)[C@@H]2C=C1, ΔE = 34.5 ± 0.7 kcal/mol, barrier 85.5 ± 2.1 kcal/mol

Start: O=C1[C@@H]2C(S)[C@@H]12
* O=C=C/C=C\S, ΔE = -28.2 ± 0.4 kcal/mol, barrier 40.1 ± 0.4 kcal/mol
* O=C1S[C@H]2C[C@@H]12, ΔE = -30.8 ± 0.4 kcal/mol, barrier 49.4 ± 0.5 kcal/mol
* O=C=CCC=S, ΔE = -24.1 ± 0.4 kcal/mol, barrier 56.6 ± 0.4 kcal/mol
* O=C1CC1C=S, ΔE = -7.8 ± 0.4 kcal/mol, barrier 71.9 ± 0.4 kcal/mol